Lowest calculated barriers found (electronic energies, gas phase; relative to separate molecules; from a machine-learned potential, ±0.8 kcal/mol)

C=NC(=C)N=C.CC(=O)C(F)Cl
* C=NC1=NC[C@@](C)([C@H](F)Cl)OC1, barrier 26 kcal/mol; energy change -30 kcal/mol  ([4+2] cycloaddition)
* C=NC(COC(=C)C(F)Cl)N=C, barrier 47 kcal/mol; energy change -2 kcal/mol  (addition)
* C=NC(CO/C(C)=C(/F)Cl)N=C, barrier 55 kcal/mol; energy change 3 kcal/mol  (addition)